Computed activation energies (electronic energies, gas phase)

**C[C@H]1CC(=S)[C@]1(C)Br**
→ C=CC(C)(Br)C(=C)S: activation energy 44.8 ± 0.6 kcal/mol
→ C=CC.CC(Br)=C=S: activation energy 46.3 ± 0.6 kcal/mol
→ Br.C=C1C(=S)CC1C: activation energy 51.1 ± 2.1 kcal/mol
→ C[C@H]1C=C(S)[C@]1(C)Br: activation energy 56.6 ± 0.6 kcal/mol